Loss of formaldehyde, calculated reaction energy and barrier (gas phase, electronic energies; products apart; closed-shell steps only; from a machine-learned potential)

reaction energy, barrier in kJ/mol
CCC(F)(CC)CCCO | C=O.CCC(F)(CC)CC | 76 ± 3 | 391 ± 3
C=C=C(C)CCO | C=CC(=C)C.C=O | 24 ± 1 | 176 ± 1
C#CN(CO)OCC | C=C=NOCC.C=O | 13 ± 2 | 150 ± 2
C=C(NC)C(CC)OC | C=O.CC/C=C(/C)NC | 62 ± 3 | 226 ± 3
C=C(S)CCNCO | C=C(S)CCN.C=O | 73 ± 2 | 175 ± 2
O=C(CCCO)NO | C=O.CCC(=O)NO | 81 ± 2 | 381 ± 2